Lowest calculated barriers found (electronic energies, gas phase; reactants and products apart; from a machine-learned potential, ±0.4 kcal/mol)

BrC1CO1.S

| product | reaction energy (kcal/mol) | barrier (kcal/mol) | kind |
|---|---|---|---|
| Br.O=CCS | -24.7 | 25.0 |  |
| OC(Br)CS | -40.1 | 48.3 |  |